Computed reactions, easiest found (electronic energies, gas phase; products apart)

Start: C=C1N=CCC1(C)CS
  C=S.CC1=C(C)N=CC1   barrier 1.61 ± 0.03 eV, ΔE 1.11 ± 0.03 eV
  C[C@]12CC=N[C@@]1(C)SC2   barrier 1.77 ± 0.09 eV, ΔE -0.15 ± 0.03 eV
  C=C1N[C@H]2C[C@]1(C)CS2   barrier 1.82 ± 0.03 eV, ΔE -0.39 ± 0.03 eV
  CC1=N[C@H]2C[C@]1(C)CS2   barrier 1.86 ± 0.09 eV, ΔE -0.56 ± 0.03 eV
  C[C@]12CC=N[C@@H]1CSC2   barrier 2.84 ± 0.09 eV, ΔE -0.16 ± 0.03 eV
  CC1=NC=CC1(C)CS   barrier 3.33 ± 0.03 eV, ΔE -0.05 ± 0.03 eV  ([1,5] hydrogen shift)
  C=C1N=CCC1C.C=S   barrier 3.56 ± 0.03 eV, ΔE 1.29 ± 0.03 eV